Computed reactions, easiest found (gas phase, no zero-point energy; relative to separate molecules; products apart, ions in contact; closed-shell steps only; from a machine-learned potential)

Reactions of C[C@@H]1C[C@H]1C(F)=C=O
→ CC1C=C(F)C(=O)C1: activation energy 43 ± 1 kcal/mol, energy change -43 ± 1 kcal/mol  ([1,3] shift of a group)
→ CC1CC=C(F)C1=O: activation energy 44 ± 1 kcal/mol, energy change -43 ± 1 kcal/mol  ([1,3] shift of a group)
→ CC(C=C=C=O)CF: activation energy 76 ± 1 kcal/mol, energy change -5 ± 1 kcal/mol
→ C[C@@H]1[C@H]2C(=O)[C@H](F)[C@@H]12: activation energy 81 ± 1 kcal/mol, energy change -11 ± 1 kcal/mol

* * *

Reactions of C=C1CCCNOC1(C)C
→ CC(C)=C(C)CCCN=O: activation energy 47 ± 1 kcal/mol, energy change 17 ± 1 kcal/mol
→ C=C(CCC=N)C(C)(C)O: activation energy 63 ± 1 kcal/mol, energy change -24 ± 1 kcal/mol
→ C=C1CCC(N)OC1(C)C: activation energy 80 ± 1 kcal/mol, energy change -36 ± 1 kcal/mol
→ C=CCC(=C)C(C)(C)ON: activation energy 111 ± 1 kcal/mol, energy change 19 ± 1 kcal/mol
→ C=NOC(C)(C)C(=C)CC: activation energy 120 ± 1 kcal/mol, energy change 10 ± 1 kcal/mol

* * *

Reactions of PC(=C=S)C1=CO1
→ O=CC1=C(P)C1=S: activation energy 3 ± 1 kcal/mol, energy change -49 ± 1 kcal/mol

* * *

Reactions of CN1CC(C)(NO)CO1
→ CN1CC(C)([NH2+][O-])CO1: activation energy 47 ± 1 kcal/mol, energy change 19 ± 1 kcal/mol  ([1,2] hydrogen shift)
→ C=NCC(C)(CO)NO: activation energy 60 ± 1 kcal/mol, energy change -24 ± 1 kcal/mol
→ C/C(CON(C)C)=N\O: activation energy 98 ± 1 kcal/mol, energy change 4 ± 1 kcal/mol

* * *

Reactions of O/C=N\C(S)=C\O
→ O=C/N=C(/S)CO: activation energy 25 ± 1 kcal/mol, energy change -6 ± 1 kcal/mol  ([1,5] hydrogen shift)
→ O/C=[NH+]\C([S-])=C\O: activation energy 32 ± 1 kcal/mol, energy change 13 ± 1 kcal/mol  ([1,3] hydrogen shift)

* * *

Reactions of CNSC(F)=S.Cl/C=C/CCl
→ CNS[C@@](F)(S)[C@@H](Cl)/C=C\Cl: activation energy 38 ± 1 kcal/mol, energy change -10 ± 1 kcal/mol  (addition)
→ CN(SC(F)=S)C(CCl)CCl: activation energy 57 ± 1 kcal/mol, energy change -17 ± 1 kcal/mol  (addition)

* * *

Reactions of CC[C@@H]1COC[C@@H]1S
→ CCCCOCC=S: activation energy 75 ± 1 kcal/mol, energy change 18 ± 1 kcal/mol
→ C=C(S)C(CC)CO: activation energy 83 ± 1 kcal/mol, energy change 7 ± 1 kcal/mol
→ CCC(C=S)COC: activation energy 107 ± 1 kcal/mol, energy change 17 ± 1 kcal/mol

* * *

Reactions of C/C=C/N=C(/N)CC
→ CC[C@@]1(N)N=C[C@H]1C: activation energy 40 ± 1 kcal/mol, energy change 15 ± 1 kcal/mol  (ring closure (ring of 4))
→ C/C=C(N)/N=C\CC: activation energy 43 ± 1 kcal/mol, energy change 10 ± 1 kcal/mol  ([1,5] hydrogen shift)
→ C/C=C/NC(=N)CC: activation energy 43 ± 1 kcal/mol, energy change 1 ± 1 kcal/mol  ([1,3] hydrogen shift)
→ C/C=C/[N-]/C([NH3+])=C/C: activation energy 78 ± 1 kcal/mol, energy change 52 ± 1 kcal/mol  ([1,3] hydrogen shift)

* * *

Reactions of N/C=C\CCl.[CH2-][S+](C)C
→ C=CC=N.C[S+](C)C.[Cl-]: activation energy 7 ± 1 kcal/mol, energy change -23 ± 1 kcal/mol  (loss of chloride)
→ [CH2-][S+](C)CC(CN)CCl: activation energy 90 ± 1 kcal/mol, energy change -19 ± 1 kcal/mol  (addition)

* * *

Reactions of CC(=O)C/C=C\CCl
→ C=C/C=C/C(C)=O.Cl: activation energy 43 ± 1 kcal/mol, energy change 11 ± 1 kcal/mol  (loss of hydrogen chloride)
→ C=C/C=C\C(C)=O.Cl: activation energy 44 ± 1 kcal/mol, energy change 13 ± 1 kcal/mol  (loss of hydrogen chloride)
→ C[C@@]1(O)C[C@@H]1/C=C\Cl: activation energy 46 ± 1 kcal/mol, energy change 18 ± 1 kcal/mol
→ C/C(O)=C/C=C\CCl: activation energy 66 ± 1 kcal/mol, energy change 5 ± 1 kcal/mol  ([1,3] hydrogen shift)
→ C=C(O)C/C=C\CCl: activation energy 70 ± 1 kcal/mol, energy change 12 ± 1 kcal/mol  ([1,3] hydrogen shift)
→ C=C=O.C=CCCCl: activation energy 71 ± 1 kcal/mol, energy change 28 ± 1 kcal/mol  (loss of ketene)
→ C[C@@]1(O)CC=C[C@H]1Cl: activation energy 79 ± 1 kcal/mol, energy change -7 ± 1 kcal/mol

* * *

Reactions of COC/C=C/CCl
→ C=CCCCl.C=O: activation energy 50 ± 1 kcal/mol, energy change 9 ± 1 kcal/mol  (loss of formaldehyde)
→ C.O=C/C=C/CCl: activation energy 89 ± 2 kcal/mol, energy change -4 ± 1 kcal/mol  (loss of methane)

* * *

Reactions of [SiH3]/C=C\CCl
→ C=CC([SiH3])Cl: activation energy 51 ± 1 kcal/mol, energy change 1 ± 1 kcal/mol  ([1,3] shift of a group)
→ C=CC=[SiH2].Cl: activation energy 57 ± 1 kcal/mol, energy change 31 ± 1 kcal/mol  (loss of hydrogen chloride)
→ [SiH3][C@@H]1C[C@@H]1Cl: activation energy 62 ± 2 kcal/mol, energy change 6 ± 1 kcal/mol
→ [SiH2]=CCCCl: activation energy 73 ± 1 kcal/mol, energy change 17 ± 1 kcal/mol  ([1,3] hydrogen shift)
→ C=C=C[SiH3].Cl: activation energy 73 ± 1 kcal/mol, energy change 24 ± 1 kcal/mol  (loss of hydrogen chloride)
→ [SiH3]C/C=C/Cl: activation energy 74 ± 1 kcal/mol, energy change -1 ± 1 kcal/mol  ([1,3] hydrogen shift)